Computed activation energies (electronic energies, gas phase; machine-learned potential)

reaction, barrier (kcal/mol)
CC(=O)O[C@@H](F)C[C@@H]1CO1 >> CC(=O)F.O=CCC1CO1  55 ± 1
CC(=O)O[C@@H](F)C[C@@H]1CO1 >> CC(=O)O.F/C=C\C1CO1  56 ± 1
CC(=O)O[C@@H](F)C[C@@H]1CO1 >> CC(=O)CC(F)OC(C)=O  63 ± 2
CC(=O)O[C@@H](F)C[C@@H]1CO1 >> CC(=O)OC(F)CCC=O  63 ± 2
CC(=O)O[C@@H](F)C[C@@H]1CO1 >> CC(=O)OC(F)/C=C/CO  63 ± 1
CC(=O)O[C@@H](F)C[C@@H]1CO1 >> CC(=O)O.F/C=C/C1CO1  74 ± 1
CC(=O)O[C@@H](F)C[C@@H]1CO1 >> C=C(O)O[C@@H](F)C[C@@H]1CO1  76 ± 1